Retro-[4+2] cycloaddition: 12 computed examples (gas phase, electronic energies; products apart; closed-shell steps only; ±3 kJ/mol)

reaction energy in kJ/mol
C=CC1=NCC(=O)OC1>>C=CC(=C)N=C.O=C=O  4
S=C1CSCC=N1>>C=CN=C=S.C=S  115
O=C(F)[C@]12CN[C@H](C=N1)C2>>C=N.O=C(F)C1=NC=CC1  93
CNC#CN1C2C=CP1SC2>>C=S.CNC#Cn1cccp1  125
CC1=CC[C@H](F)[C@H](C(=N)Cl)O1>>C=CC(C)=O.N=C(Cl)/C=C\F  122
C=CC1=NN(C)C(Cl)CC1>>C=CC(=C)/N=N/C.C=CCl  225
ON=C=C1NCN=C(O)S1>>C=NC(O)=S.N=C=C=NO  171
BrC12C=CN1CN2>>BrC1=CC=N1.C=N  165
NC1CC(NP)=CCO1>>C=CC(=C)NP.NC=O  39
CC1(C)N=C(S)OC(N)O1>>CC(C)=NC(=O)S.NC=O  1
C/C(F)=N\N1SC=COC1=S>>C/C(F)=N\N=C=S.O=CC=S  33
O=C1O[C@H]2C=C(Br)[C@@H]12>>BrC1=CC=C1.O=C=O  75